Calculated barriers (gas phase, electronic energies)

C[Si](C)(C)[C@@H:2]1CC[C@H:1]1[N+:3](=O)[O-:4] → C[Si](C)(C)[C:2]1=[CH:1]CC1.O=[N:3][OH:4] (fragmentation): broken C1-N3, C2-H5; formed O4-H5; barrier 206 ± 3 kJ/mol

C[Si](C)(C)[C@@H]1C[CH2:1][C@H:2]1[N+:3](=O)[O-:4] → C[Si](C)(C)C1C[CH:1]=[CH:2]1.O=[N:3][OH:4] (fragmentation): broken C1-H5, C2-N3; formed O4-H5; barrier 218 ± 3 kJ/mol

C[Si](C)(C)[C@@H:3]1[CH2:1]C[C@H:2]1[N+:4](=O)[O-:5] → C[Si](C)(C)[CH:3]([CH:2]1C[CH2:1]1)[O:5][N:4]=O (rearrangement): broken C1-C3, C2-N4; formed C1-C2, C3-O5; barrier 274 ± 3 kJ/mol

C[Si](C)(C)[C@@H:2]1CC[C@H:1]1[N+](=O)[O-:3] → C[Si](C)(C)[CH:2]1CC[CH:1]=[N+]([O-])[O:3]1 ([1,3] shift of a group): broken C1-C2; formed C2-O3; barrier 305 ± 9 kJ/mol